Isomers, calculated energies in kcal/mol (gas phase, electronic energies; best shapes found; ±0.5 kcal/mol)

C=C/C(Cl)=C(\C)C=C=O  0
C=C=C(Cl)C(C)C=C=O  22
C#C[C@]1(Cl)[C@]2(C)C[C@]12O  58
C=C=C(Cl)C1(C)C=C1O  60

C=C1C(C)=CC1OC  0
CC1=C[C@H]2OC[C@@]12C  0
C=C=C(C)/C=C/OC  3
COC1=CC(C)=C1C  25